Lowest calculated barriers found (gas phase, no zero-point energy; products apart; closed-shell steps only)

reaction, reaction energy, barrier (kJ/mol)
C#C[C@@](C)([SiH2]C)[C@](N)([SiH3])CN>>C[SiH2]C1=C(C)C([SiH3])(CN)NC1,-138 ± 3,302 ± 3
C#C[C@@](C)([SiH2]C)[C@](N)([SiH3])CN>>C=C1NC[C@@](N)([SiH3])[C@]1(C)[SiH2]C,-133 ± 3,356 ± 9
C#C[C@@](C)([SiH2]C)[C@](N)([SiH3])CN>>C#C[C@@](C)([SiH2]C)[C@H](N)[SiH3].C=N,93 ± 3,391 ± 3